Isomers, calculated energies in kJ/mol (electronic energies, gas phase; best shapes found; machine-learned potential)

N[C@H]1CS[C@H]2CCC[Si@@]12Cl  0
N[C@@H](CS)[Si@@]1(Cl)C=CCC1  62 ± 3
N[Si@]12CCC[C@@H]1SC[C@H]2Cl  99 ± 3
NC1CSCCC/C=[Si]\1Cl  209 ± 3
[NH3+][C@H]1[CH-]S[C@H]2CCC[Si@@]12Cl  253 ± 3
[NH2+]=CCSC1CCC[Si-]1Cl  289 ± 9

---

COP(=O)(/C=C(/C)O)OC  0
COP(=O)(CC(C)=O)OC  2 ± 3
COP(=O)(/C=C(\C)O)OC  34 ± 3
C=C(O)CP(=O)(OC)OC  42 ± 3
COP(O)(=CC(C)=O)OC  136 ± 3
C=C1CP(O)(OC)(OC)O1  137 ± 3
COP1(O)(CC(C)=O)CO1  208 ± 3

---

OC1=CCS/C1=C1/C=NC=N1  0
[O-]C1=C(c2c[n+]#c[nH]2)SCC1  152 ± 3
OC1=CCS/C1=C1/C=N[C]N1  180 ± 3
C=C/C(O)=C(\[S-])c1c[n+]#c[nH]1  293 ± 9

---

C#CCCP(=O)(OC)OC  0
C=C1CC1P(=O)(OC)OC  15 ± 3
COP1(OC)=C(C=O)CC1  129 ± 3
C#CCC=P(O)(OC)OC  176 ± 3
C#CCCP1(O)(OC)CO1  205 ± 3

---

C=c1[n-]c(=C)/c(=[S+]\C)c(=S)s1  0
C=C1N=C2CC1(SC)C(=S)S2  38 ± 9
C=C1N=C([S-])CC1(C#[S+])SC  49 ± 9
CSC12C=C(N=C1C)SC2=S  85 ± 9
C=C1[N+]#CCC1(SC)C(=S)[S-]  95 ± 9

---

CCCBOP(C)CCC  0
BOCCCP(C)CCC  109 ± 3
CCC[BH2-][O+]1CCCP1C  178 ± 3